Substituent effects on [R][SiH2]Cl with hydrogen cyanide, computed (gas phase, electronic energies; reactants and products apart; closed-shell steps only; lowest routes found; machine-learned potential, ±0.018 eV)

R = tert-butyl: C#N.CC(C)(C)[SiH2]Cl → CC(C)(C)[SiH](Cl)C#N.[H][H]

barrier, reaction energy (eV)
R = aminomethyl, 2.39, -0.22
R = isopropyl, 2.43, -0.25
R = mercapto, 2.44, -0.14
R = H, 2.47, -0.15
R = hydroxy, 2.49, -0.23
R = tert-butyl, 2.52, -0.26
R = trimethylsilyl, 2.55, -0.26
R = ethynyl, 2.59, -0.14
R = ethyl, 2.69, -0.25
R = fluoro, 2.71, -0.12
R = silyl, 2.71, -0.18
R = cyano, 2.84, -0.02